Lowest calculated barriers found (gas phase, no zero-point energy; reactants and products apart; closed-shell steps only)

reaction, barrier, reaction energy (eV)
CNC(O)(CBr)N(C)O -> CN.CN(O)C(=O)CBr | 1.60 ± 0.03 | +0.11 ± 0.03
CNC(O)(CBr)N(C)O -> CBr.CNC(=O)N(C)O | 2.56 ± 0.03 | -0.29 ± 0.03
CNC(O)(CBr)N(C)O -> C=NC(O)(CBr)NC.O | 2.93 ± 0.03 | -0.95 ± 0.03
CN(S)C1(F)CNC1 -> C=NC/C(F)=N/C.S | 2.59 ± 0.09 | -0.11 ± 0.02
CN(S)C1(F)CNC1 -> C=C(F)N(C)S.C=N | 2.74 ± 0.09 | +0.75 ± 0.02
CN(S)C1(F)CNC1 -> CN(S)C1(CF)CN1 | 2.95 ± 0.02 | +0.29 ± 0.02
CN(S)C1(F)CNC1 -> CN(S)C(C)(F)C=N | 3.08 ± 0.09 | -0.59 ± 0.02
CCC(Br)(Br)C(=O)C(C)NC -> Br.C/C=C(/Br)C(=O)C(C)NC | 2.36 ± 0.03 | +0.76 ± 0.03
CCC(Br)(Br)C(=O)C(C)NC -> CN[C@@H](C)C(=O)[C@@](C)(Br)CBr | 3.20 ± 0.04 | -0.22 ± 0.03
CC/C=N/C=O.ClC#CC1=CS1 -> CCC1/N=C\OC(Cl)=C=C=CS1 | 0.71 ± 0.04 | -1.83 ± 0.04